Calculated relative energies of isomers, kJ/mol (gas phase, electronic energies; best shapes found; from a machine-learned potential, ±2 kJ/mol)

isomer,energy
NC1C/C(=C/O)C1=S,0
N[C@H]1C[C@@H](C=O)C1=S,6
NC1CC(C=O)=C1S,10
NC(C=S)CC=C=O,11
[NH2+]=C1C[C@@H](C=O)[C@H]1[S-],75